Isomers by computed energy, kcal/mol (gas phase, no zero-point energy; best shapes found; machine-learned potential, ±0.5 kcal/mol)

isomer,energy
CC(C)C(=N)CO,0
C/C(=N/O)C(C)C,22
C=C(NO)C(C)C,37
CC(C)C1(C)NO1,38

isomer,energy
CC(C)=C(C)/C=N\C(O)CO,0
C[C@H]1C(C)(C)[C@@]12N[C@@H](O)CO2,3
CC1=C(NC(O)CO)C1(C)C,28

isomer,energy
CN(C)/C(F)=N/O,0
C/N=C(\F)N(C)O,1
CN(C)/C(F)=[NH+]/[O-],22

isomer,energy
ClC1C=COCC1,0
ClC1C=CCCO1,2
C=CC(Cl)CC=O,8
C=CC(Cl)/C=C\O,15
C=COC/C=C/Cl,26

isomer,energy
COC(=N)C/C(C)=[NH+]/[S-],0
COC(=N)/C=C(\C)NS,3
COC(=N)CC1(C)NS1,4
CO/C(N)=C\C1(C)NS1,18

isomer,energy
ClC1CC=NN1,0
ClC1C=NNC1,5
N/N=C\C=C/Cl,19
N=N/C=C\CCl,23
N=NC1(Cl)CC1,32
N=N[C@H]1C[C@H]1Cl,34
N/N=C1\CC1Cl,41

isomer,energy
O=C1CCOC(S)C1,0
OC1=CC(S)OCC1,7
O[C@H]1CCO[C@@H]2S[C@H]12,12
OCC/C(O)=C\C=S,14
C=C/C(O)=C\C(O)S,22
CCOC(S)C=C=O,23

isomer,energy
C/C(=N/O)C(=O)Cl,0
CC(N=O)C(=O)Cl,15
CC1=NOC1(O)Cl,20
C/C=C(/Cl)ON=O,38

isomer,energy
CC#C/C(O)=C(\C)OC=S,0
CC#CC(=O)C1(C)OCS1,3
C=C=C=C(O)C1(C)OCS1,21

isomer,energy
NC/N=C(\CF)SCN,0
NC/C(CF)=[N+](\[S-])CN,14
NCN1SC1(CN)CF,18